Lowest calculated barriers found (gas phase, no zero-point energy; products apart; closed-shell steps only)

C[C@@H](N)[C@@H]1OC(O)=CC1=O
* C[C@@H](N)[C@H]1O/C1=C/C(=O)O, barrier 45 ± 1 kcal/mol; reaction energy 22 ± 1 kcal/mol
* C[C@@H](N)[C@H](O)C(=O)C=C=O, barrier 51 ± 1 kcal/mol; reaction energy 9 ± 1 kcal/mol
* CC(N)c1oc(O)cc1O, barrier 55 ± 1 kcal/mol; reaction energy 11 ± 1 kcal/mol
* C[C@H]1N[C@]2(O)CC(=O)[C@H]1O2, barrier 61 ± 1 kcal/mol; reaction energy 2 ± 1 kcal/mol
* C[C@@H](N)[C@@H]1OC(=O)CC1=O, barrier 66 ± 1 kcal/mol; reaction energy -10 ± 1 kcal/mol
* C[C@@H](N)[C@@H]1OC(O)=C=C1O, barrier 79 ± 1 kcal/mol; reaction energy 46 ± 1 kcal/mol
* C.N=CC1OC(O)=CC1=O, barrier 91 ± 2 kcal/mol; reaction energy 21 ± 1 kcal/mol

---

FPC1=C[C@@H](F)[C@H]2S[C@@H]12
* FPC1=CC(F)C=C1S, barrier 55 ± 2 kcal/mol; reaction energy 1 ± 1 kcal/mol
* F/C=C/C(=C\C=S)PF, barrier 57 ± 2 kcal/mol; reaction energy 15 ± 1 kcal/mol
* FPC1=CC(=S)C(F)C1, barrier 83 ± 2 kcal/mol; reaction energy -6 ± 1 kcal/mol

---

C=C(CC)C(=O)OCO
* C=C(CC)C(=O)O.C=O, barrier 24 ± 1 kcal/mol; reaction energy 17 ± 1 kcal/mol
* CCC1(C)OCOC1=O, barrier 64 ± 1 kcal/mol; reaction energy -7 ± 1 kcal/mol
* C/C=C1\CC1(O)OCO, barrier 80 ± 1 kcal/mol; reaction energy 49 ± 1 kcal/mol
* C=C.C=C=C(O)OCO, barrier 90 ± 1 kcal/mol; reaction energy 73 ± 1 kcal/mol

---

CC[C@@]1(NC)O[C@H]1N
* CC/C(=N\C)C(N)O, barrier 23 ± 1 kcal/mol; reaction energy -14 ± 1 kcal/mol
* CCC(O)(C=N)NC, barrier 34 ± 1 kcal/mol; reaction energy -12 ± 1 kcal/mol
* C/C=C(/NC)C(N)O, barrier 38 ± 1 kcal/mol; reaction energy -9 ± 1 kcal/mol
* CC/C(=N/C)C(N)O, barrier 57 ± 1 kcal/mol; reaction energy -8 ± 1 kcal/mol
* CCC(=N)C(N)OC, barrier 91 ± 1 kcal/mol; reaction energy -8 ± 1 kcal/mol

---

CCC(=O)C#CCN
* CCC(O)=C=C1CN1, barrier 65 ± 1 kcal/mol; reaction energy 31 ± 1 kcal/mol
* C/C=C(/O)C#CCN, barrier 69 ± 1 kcal/mol; reaction energy 9 ± 1 kcal/mol
* CCC(=O)/C=C1\CN1, barrier 94 ± 1 kcal/mol; reaction energy 3 ± 1 kcal/mol

---

O=CCOOP(O)S
* O=CCOP(=O)(O)S, barrier 18 ± 2 kcal/mol; reaction energy -101 ± 1 kcal/mol
* O=CCOP(O)OS, barrier 25 ± 1 kcal/mol; reaction energy -49 ± 1 kcal/mol
* OP1OOCC(S)O1, barrier 42 ± 1 kcal/mol; reaction energy -14 ± 1 kcal/mol
* O=CCOO.O=PS, barrier 44 ± 1 kcal/mol; reaction energy 26 ± 1 kcal/mol

---

C#CC(N)(Cl)C(C)C
* C#CC(=N)C(C)C.Cl, barrier 22 ± 1 kcal/mol; reaction energy 12 ± 1 kcal/mol
* CC(C)C(N)=C=CCl, barrier 30 ± 1 kcal/mol; reaction energy -2 ± 1 kcal/mol
* CC(C)C1(Cl)[C-]=C[NH2+]1, barrier 60 ± 1 kcal/mol; reaction energy 55 ± 1 kcal/mol
* C=C=C(N)Cl.C=CC, barrier 63 ± 1 kcal/mol; reaction energy 28 ± 1 kcal/mol
* CC1CCC(Cl)=C1N, barrier 73 ± 1 kcal/mol; reaction energy -36 ± 1 kcal/mol

---

CC(C)(C#CO)OCO
* C=O.CC(C)=C=C=O.O, barrier 26 ± 1 kcal/mol; reaction energy 9 ± 1 kcal/mol
* CC(C)=C=CO.O=CO, barrier 39 ± 1 kcal/mol; reaction energy -19 ± 1 kcal/mol
* C=O.CC(C)(O)C#CO, barrier 47 ± 1 kcal/mol; reaction energy 16 ± 1 kcal/mol
* CC(C)=C=C=O.OCO, barrier 48 ± 1 kcal/mol; reaction energy -5 ± 1 kcal/mol
* C=O.CC(C)=C=C(O)O, barrier 49 ± 1 kcal/mol; reaction energy 4 ± 1 kcal/mol
* CC(C)=C=C(O)OCO, barrier 55 ± 1 kcal/mol; reaction energy -11 ± 1 kcal/mol
* CC(C)(C=C=O)OCO, barrier 64 ± 1 kcal/mol; reaction energy -32 ± 1 kcal/mol